Easiest reactions found, calculated (gas phase, no zero-point energy; products apart; closed-shell steps only)

reactant: NN1CC1C=S
product: N=NCCC=S
barrier: 27.7 ± 2.1 kcal/mol
reaction energy: -14.5 ± 0.4 kcal/mol

reactant: NN1CC1C=S
product: CC(C=S)N=N
barrier: 49.2 ± 2.1 kcal/mol
reaction energy: -15.4 ± 0.4 kcal/mol

reactant: NN1CC1C=S
product: N.S=CC1=NC1
barrier: 58.0 ± 0.4 kcal/mol
reaction energy: 1.9 ± 0.4 kcal/mol

---

reactant: C[C@@]12OCC[C@@H](O[SiH2]S1)C2=O
product: CC(=S)C(=O)C1CCO[SiH2]O1
barrier: 29.4 ± 0.8 kcal/mol
reaction energy: -3.7 ± 0.8 kcal/mol

reactant: C[C@@]12OCC[C@@H](O[SiH2]S1)C2=O
product: C=C1OCCC(O[SiH2]S)C1=O
barrier: 47.6 ± 0.8 kcal/mol
reaction energy: 10.3 ± 0.8 kcal/mol

reactant: C[C@@]12OCC[C@@H](O[SiH2]S1)C2=O
product: CC1=C(O)C(O[SiH]=S)CCO1
barrier: 48.7 ± 0.8 kcal/mol
reaction energy: 2.5 ± 0.8 kcal/mol

reactant: C[C@@]12OCC[C@@H](O[SiH2]S1)C2=O
product: CC1=C(O)C(CC=O)O[SiH2]S1
barrier: 65.1 ± 0.8 kcal/mol
reaction energy: 3.6 ± 0.8 kcal/mol

reactant: C[C@@]12OCC[C@@H](O[SiH2]S1)C2=O
product: CC1(S[SiH2]O)OCC=CC1=O
barrier: 65.6 ± 0.8 kcal/mol
reaction energy: -0.3 ± 0.8 kcal/mol

reactant: C[C@@]12OCC[C@@H](O[SiH2]S1)C2=O
product: CC12OCCC(=C1O)O[SiH2]S2
barrier: 75.5 ± 0.8 kcal/mol
reaction energy: 36.9 ± 0.8 kcal/mol

reactant: C[C@@]12OCC[C@@H](O[SiH2]S1)C2=O
product: C[C@]12OC[C@H](CC1=O)O[SiH2]S2
barrier: 80.7 ± 0.8 kcal/mol
reaction energy: -4.7 ± 0.8 kcal/mol

---

reactant: NCC(N=C=O)=C1CC1
product: OC1=NC(=C2CC2)CN1
barrier: 47.9 ± 0.6 kcal/mol
reaction energy: -2.5 ± 0.6 kcal/mol

---

reactant: C/C(N)=C(/N)C#CCl
product: CC(=N)C(N)=C=CCl
barrier: 65.7 ± 0.6 kcal/mol
reaction energy: -9.3 ± 0.6 kcal/mol

reactant: C/C(N)=C(/N)C#CCl
product: CC(=N)C(=N)C#CCl.[H][H]
barrier: 75.3 ± 0.6 kcal/mol
reaction energy: 33.9 ± 0.6 kcal/mol

reactant: C/C(N)=C(/N)C#CCl
product: C=C([NH3+])C(N)=C=[C-]Cl
barrier: 77.6 ± 0.6 kcal/mol
reaction energy: 54.8 ± 0.6 kcal/mol